Computed reactions and their energies (gas phase, no zero-point energy; products apart; machine-learned potential, ±2 kJ/mol)

**CN/C=C(\P)OC(C)Cl**
* C=CO/C(P)=C/NC.Cl, reaction energy +91 kJ/mol  (loss of hydrogen chloride)
* C=CCl.CNCC(=O)P, reaction energy +59 kJ/mol
* CC(O)Cl.CNC=C=P, reaction energy +88 kJ/mol
* C=CCl.CN/C=C(/O)P, reaction energy +96 kJ/mol

* * *

**ON1C2=CC1CCO2**
* O/N=C1\C=CCCO1, reaction energy -362 kJ/mol  (ring opening)
* C=C.O=C1C=CN1O, reaction energy -163 kJ/mol  (retro-[4+2] cycloaddition)

* * *

**CNCC/N=C(\C)O**
* CNCCNC(C)=O, reaction energy -57 kJ/mol  ([1,3] hydrogen shift)
* C.CNCCN=C=O, reaction energy +10 kJ/mol  (loss of methane)
* C/N=C(\C)O.C=NC, reaction energy +88 kJ/mol